Easiest reactions found, calculated (gas phase, electronic energies; machine-learned potential, ±0.5 kcal/mol)

CC/C=C1\C=C(O)C1
* C=C(O)C=C=CCC, barrier 41 kcal/mol   ΔE = 3 kcal/mol
* CCC=C1CC(=O)C1, barrier 67 kcal/mol   ΔE = -11 kcal/mol
* CC/C=C(/C)C=C=O, barrier 73 kcal/mol   ΔE = -14 kcal/mol
* C/C=C/C1=CC(O)C1, barrier 82 kcal/mol   ΔE = 0 kcal/mol
* CCCC1=CC(O)=C1, barrier 82 kcal/mol   ΔE = 35 kcal/mol